Calculated reactions, lowest barriers found (gas phase, no zero-point energy; products apart)

CC(=C=S)N1OCCC1=O

| product | reaction energy (kcal/mol) | barrier (kcal/mol) |
|---|---|---|
| CC#CSOC1=NOCC1 | +33.7 ± 0.7 | 46.4 ± 0.7 |

* * *

C=C(CS)N(O)CO

| product | reaction energy (kcal/mol) | barrier (kcal/mol) |
|---|---|---|
| C/C(CS)=N\O.C=O | +2.5 ± 0.6 | 40.6 ± 0.6 |
| O.OCN=C1CSC1 | -25.2 ± 0.6 | 42.9 ± 2.1 |